Loss of hydrogen bromide: 6 computed examples (electronic energies, gas phase; products apart; closed-shell steps only; ±0.6 kcal/mol)

(barrier, reaction energy; kcal/mol)
- NCOCCCBr → Br.C=CCOCN: 59.9, 23.6
- C=C(Br)C(CC)C(=C)CF → Br.C#CC(CC)C(=C)CF: 69.1, 33.8
- C=C=CC(Br)ON → Br.C#C/C=C\ON: 34.3, 19.6
- CCC(N)(O)CCBr → Br.C=CC(N)(O)CC: 58.0, 21.7
- O=C(Br)C1CC1 → Br.O=C=C1CC1: 44.2, 42.2
- O/C=C1/CCCC1Br → Br.O=CC1=CCCC1: 18.0, 10.7